Computed reactant, transition state and product (gas phase, electronic energies; ±2 kJ/mol)

COC/C(F)=N/CN → COC=C=NCN.F (loss of hydrogen fluoride)

17
reactant, positions in Å
C 1.0 1.9 1.7
O 1.8 1.0 1.0
C 1.4 -0.3 1.1
C 0.2 -0.6 0.1
F -0.2 -1.9 0.3
N -0.4 0.2 -0.6
C -1.5 -0.3 -1.4
N -1.1 -1.4 -2.3
H 0.9 1.6 2.7
H -0.0 2.0 1.2
H 1.4 2.9 1.6
H 2.2 -1.0 0.8
H 1.1 -0.6 2.1
H -1.8 0.5 -2.0
H -2.3 -0.6 -0.7
H -1.7 -1.4 -3.1
H -1.1 -2.3 -1.9

17
transition state, 215 kJ/mol above the reactant
C 0.8 2.1 1.6
O 1.9 1.4 1.1
C 1.7 0.1 0.8
C 0.9 -0.0 -0.5
F -0.5 -1.0 1.4
N 0.1 -0.3 -1.2
C -1.3 -0.9 -1.3
N -1.4 -1.9 -2.2
H 0.3 1.6 2.4
H 0.0 2.2 0.8
H 1.1 3.1 1.9
H 2.6 -0.5 0.7
H 0.8 -0.4 1.4
H -2.0 -0.0 -1.5
H -1.4 -1.1 -0.2
H -2.0 -1.8 -2.9
H -1.5 -2.8 -1.7

17
product, 108 kJ/mol relative to the reactant
C 0.8 2.3 1.0
O 1.9 1.4 1.0
C 1.8 0.3 0.3
C 0.7 0.0 -0.5
F -0.0 -1.1 2.4
N -0.2 -0.2 -1.3
C -1.3 -1.0 -0.8
N -1.4 -2.2 -1.7
H -0.1 1.8 1.3
H 0.7 2.7 -0.1
H 1.0 3.2 1.6
H 2.7 -0.3 0.3
H 0.5 -0.8 1.7
H -2.2 -0.4 -0.9
H -1.2 -1.4 0.2
H -1.7 -1.9 -2.7
H -2.1 -2.8 -1.4

Changing bonds at start, saddle and product (Å; atoms numbered as listed): C3–H13 1.10, 1.20, 2.17; C4–F5 1.37, 2.56, 3.12; F5–H13 2.53, 1.45, 0.93


O=C(Br)[C@]12C=C1[C@H]2Cl → O=C=C1C=C(Br)C1Cl

10
reactant, positions in Å
O -0.2 -2.4 -0.1
C -0.3 -1.4 0.5
Br -0.2 -1.5 2.5
C -0.4 -0.0 -0.0
C -0.5 1.2 0.7
C 0.6 1.4 -0.0
C 0.3 0.5 -1.2
Cl 1.5 -0.5 -2.0
H -1.0 1.6 1.6
H -0.3 1.0 -2.0

10
transition state, 117 kJ/mol above the reactant
O -1.3 -2.3 0.4
C -0.7 -1.3 0.2
Br 1.3 -0.7 1.8
C -0.8 0.0 -0.4
C -0.8 1.2 0.5
C 0.5 0.8 0.4
C 0.6 0.4 -1.0
Cl 1.7 -0.9 -1.5
H -1.5 1.5 1.3
H 0.5 1.2 -1.8

10
product, -154 kJ/mol relative to the reactant
O -2.6 -1.3 -1.5
C -1.7 -0.8 -0.9
Br 2.2 1.2 1.8
C -0.8 -0.2 -0.3
C -0.5 0.3 1.1
C 0.8 0.5 0.8
C 0.7 0.1 -0.6
Cl 1.7 -1.3 -1.0
H -1.2 0.4 1.9
H 0.8 0.9 -1.4

Bond lengths, start to saddle to product (Å; atoms in order): C2–Br3 1.95, 2.64, 5.19; C4–C6 1.82, 1.70, 2.03; Br3–C6 3.89, 2.25, 1.85